Loss of ethanol, calculated (electronic energies, gas phase; products apart; closed-shell steps only; ±3 kJ/mol)

(reaction energy, barrier; kJ/mol)
CCOC=C=C(O)CN → C#CC(=O)CN.CCO: 49, 182
CCOC(O)Br → CCO.O=CBr: 50, 195
CCO/C(=N\OP(N)F)NC → CCO.CNC1=NOP(F)N1: 7, 240
CCOC(C)(N)/N=N/P → CC(=N)/N=N/P.CCO: 62, 248
CCO[C@@H](ON)[C@@H](O)C=O → CCO.NO/C=C(/O)C=O: 115, 275
CCOC(C)C#CCN → CC=C=C=CN.CCO: 79, 296